Computed reactions, easiest found (gas phase, no zero-point energy; products apart; closed-shell steps only; machine-learned potential)

**C[C@@H]1NCON[C@H](C)S1**

| product | reaction energy (kJ/mol) | barrier (kJ/mol) | kind |
|---|---|---|---|
| C/C=N/CONC(C)S | +59 ± 3 | 213 ± 3 |  |
| C=O.CC(N)=S.CC=N | -15 ± 3 | 280 ± 3 |  |
| CN[C@H]1OCN[C@@H](C)S1 | -126 ± 3 | 367 ± 3 |  |

**CC/C(C#N)=N/CC(C)O**

| product | reaction energy (kJ/mol) | barrier (kJ/mol) | kind |
|---|---|---|---|
| C=NC(C#N)CC.CC=O | +84 ± 3 | 218 ± 3 | loss of acetaldehyde |
| CC[C@@]1(C#N)NC[C@@H](C)O1 | -20 ± 3 | 248 ± 3 |  |
| C=CO.C=NC(C#N)CC | +123 ± 3 | 253 ± 3 |  |
| C/C=C(\C#N)NCC(C)O | +18 ± 3 | 294 ± 3 | [1,3] hydrogen shift |
| C=CC/N=C(\C#N)CC.O | +75 ± 3 | 303 ± 3 | loss of water |
| C=C.CC(O)CN=C=C=N | +309 ± 3 | 342 ± 3 | loss of ethylene |
| C.CC/C(C#N)=N/CC=O | +66 ± 3 | 385 ± 3 | loss of methane |

**C[C@@H]1S[C@H](C)[C@H]1C(=N)F**

| product | reaction energy (kJ/mol) | barrier (kJ/mol) | kind |
|---|---|---|---|
| C[C@@H]1S[C@H](C)[C@H]1C#N.F | +18 ± 3 | 208 ± 3 | loss of hydrogen fluoride |
| C=C[C@@H](C(=N)F)[C@H](C)S | +34 ± 3 | 247 ± 9 |  |
| CC1[SH+]C(C)C1=C([NH-])F | +278 ± 3 | 288 ± 3 | hydrogen shift |

**CC#CC1N=CCCS1**

| product | reaction energy (kJ/mol) | barrier (kJ/mol) | kind |
|---|---|---|---|
| C=C/N=C/C#CC.C=S | +171 ± 3 | 208 ± 3 | retro-[4+2] cycloaddition |
| CC=C=C/N=C\CC=S | +78 ± 3 | 210 ± 3 |  |
| C/C=C1\C2SCC=CN12 | +47 ± 3 | 223 ± 3 |  |
| CC#C/C=N\C=C/CS | +47 ± 3 | 265 ± 3 |  |
| C=C=C1C2SCCCN12 | +123 ± 3 | 267 ± 3 |  |
| C=C=C=C/N=C\CCS | +114 ± 3 | 273 ± 3 |  |
| CC#C/C=N/CCC=S | +64 ± 3 | 274 ± 3 |  |

**COC1=C=C(Cl)N=NC1**

| product | reaction energy (kJ/mol) | barrier (kJ/mol) | kind |
|---|---|---|---|
| C=C(C#CCl)OC.N#N | -213 ± 3 | 29 ± 3 | retro-[4+2] cycloaddition |
| C=N/N=C(/Cl)C#COC | -1 ± 3 | 121 ± 3 | ring opening |
| CC1=C(Cl)N=NCC1=O | -237 ± 3 | 180 ± 3 | [1,3] shift of a group |
| COC1=C=C(Cl)[N-][NH+]=C1 | -90 ± 3 | 201 ± 3 | [1,2] hydrogen shift |
| COc1cnnc(Cl)c1 | -273 ± 3 | 204 ± 3 | [1,3] hydrogen shift |

**C=C=CC(=O)C(C)N**

| product | reaction energy (kJ/mol) | barrier (kJ/mol) | kind |
|---|---|---|---|
| C=C[C@@H]1C[C@@H](N)C1=O | -17 ± 2 | 247 ± 9 |  |
| C=CC=C=O.CC=N | +52 ± 2 | 256 ± 2 |  |

**CC1=CC1(F)S**

| product | reaction energy (kJ/mol) | barrier (kJ/mol) | kind |
|---|---|---|---|
| CC1=CC1=S.F | +9 ± 2 | 147 ± 2 | loss of hydrogen fluoride |
| CC1=C(S)C1F | -16 ± 2 | 172 ± 2 | [1,3] shift of a group |
| C/C=C/C(F)=S | -151 ± 2 | 185 ± 2 |  |
| C=C(C)C(F)=S | -148 ± 2 | 186 ± 2 |  |
| CC1(S)C=C1F | +56 ± 2 | 223 ± 2 | [1,3] shift of a group |

**O=C(Cl)[C@@]1(F)O[C@@H]2O[C@@H]21**

| product | reaction energy (kJ/mol) | barrier (kJ/mol) | kind |
|---|---|---|---|
| O=CC1OC(F)=C(Cl)O1 | -18 ± 3 | 170 ± 3 |  |
| O=C(Cl)C1(F)[CH-][O+]=CO1 | +41 ± 3 | 184 ± 3 | ring opening |
| O=C[C@@H]1O[C@]1(F)C(=O)Cl | -81 ± 3 | 186 ± 3 |  |
| O=C[C@H]1O[C@]1(F)C(=O)Cl | -82 ± 3 | 186 ± 3 |  |
| O=CO/C=C(/F)C(=O)Cl | -151 ± 3 | 198 ± 3 |  |
| O=CO/C=C(\F)C(=O)Cl | -169 ± 3 | 210 ± 3 |  |
| F[C@]12O[C@@]1(Cl)O[C@@H]1O[C@@H]12 | +19 ± 3 | 226 ± 3 |  |